Calculated barriers (gas phase, no zero-point energy; relative to separate molecules; from a machine-learned potential)

reaction, barrier (kcal/mol)
COC/C(=C/C(C)=N/N)OC -> COCC(=O)/C=C(/C)N(C)N | 53.9 ± 0.8
CC(=S)SN=O.CC(CCl)NN -> C[C@@H](CCl)N(N)[C@@](C)(S)SN=O | 26.4 ± 0.8
CC(=S)SN=O.CC(CCl)NN -> C[C@@H](NN)[C@H](Cl)[C@](C)(S)SN=O | 70.8 ± 0.8
C=COPCC -> CC=O.CC=P | 49.4 ± 0.4
C=COPCC -> C=C.C=COP | 57.5 ± 0.4
C=COPCC -> C=C.CCP=O | 80.3 ± 0.5
C=COPCC -> C#C.CCPO | 83.0 ± 0.4
C=COPCC -> C.C=COP=C | 90.6 ± 2.0
COCOC(=C=O)OC -> CO[C@@H]1O[C@@]1(C=O)OC | 28.6 ± 0.4
COCOC(=C=O)OC -> COC#CO.COC=O | 54.2 ± 0.5
O=C1OCC2CP12 -> C=CCP1OC1=O | 50.7 ± 0.5
O=C1OCC2CP12 -> C=CCOC1=PO1 | 60.0 ± 2.1
O=C1OCC2CP12 -> C1OP2CC12.[C-]#[O+] | 68.6 ± 0.6
O=C1OCC2CP12 -> O=CC1CP1.[C-]#[O+] | 81.9 ± 0.5
O=C1OCC2CP12 -> O=CC1CP1C=O | 82.4 ± 0.6
O=C1OCC2CP12 -> OC1=PCC=CO1 | 95.9 ± 0.5
CCC(C)(CC(=O)Br)SC -> Br.CCC(C)(C=C=O)SC | 38.2 ± 0.8
CCC(C)(CC(=O)Br)SC -> C=C(CC)SC.C=C(O)Br | 60.3 ± 0.7
CCC(C)(CC(=O)Br)SC -> CCC(C)(CBr)SC.[C-]#[O+] | 76.6 ± 0.8
CCC(C)(CC(=O)Br)SC -> CCC(C)(/C=C(/O)Br)SC | 77.2 ± 0.7
CCC(C)(CC(=O)Br)SC -> CCC(C)(/C=C(\O)Br)SC | 82.4 ± 0.7
C/N=C(\F)CF.N=C1CC1=S -> C=N[C@@](F)(CF)[C@@]1(S)CC1=N | 25.2 ± 0.8
C/N=C(\F)CF.N=C1CC1=S -> CN1SC2=C(C2)NC1(F)CF | 28.1 ± 0.8
C/N=C(\F)CF.N=C1CC1=S -> CN1NC2=C(C2)SC1(F)CF | 36.0 ± 0.8
COC(F)=S.O=CC/C=C\Cl -> COC(C/C=C\Cl)SC(=O)F | 36.4 ± 0.8
COC(F)=S.O=CC/C=C\Cl -> C=C[C@@H](Cl)[C@](F)(OC)SC=O | 50.3 ± 0.8
COC(F)=S.O=CC/C=C\Cl -> CO[C@@H](Cl)[C@@H](CC=O)C(F)=S | 52.0 ± 0.8
COC(F)=S.O=CC/C=C\Cl -> COC(=S)[C@@H](Cl)[C@H](F)CC=O | 55.1 ± 0.8